Computed reactions, easiest found (gas phase, no zero-point energy; reactants and products apart)

NOCCCl.OC(Cl)=C=S

| product | barrier (kcal/mol) | reaction energy (kcal/mol) | kind |
|---|---|---|---|
| NO[C@@H](CCl)[C@@](O)(Cl)C=S | 25.2 ± 2.1 | -40.9 ± 0.7 | addition |
| Cl.NOCCC(=S)C(=O)Cl | 49.6 ± 0.7 | -36.6 ± 0.7 |  |

C=C[C@@H](C#CCl)[C@@](C)(O)S

| product | barrier (kcal/mol) | reaction energy (kcal/mol) | kind |
|---|---|---|---|
| C=CC(C#CCl)C(C)=S.O | 38.8 ± 0.7 | 13.9 ± 0.7 | loss of water |
| CC(O)(S)C1=CCC(Cl)=C1 | 64.9 ± 0.7 | -41.5 ± 0.7 |  |